Calculated reaction path (electronic energies, gas phase; ±0.02 eV)

CCOC(C)/N=N\C → C/C=N/NC.CC=O (loss of acetaldehyde)

Reactant (Å):
C -2.6 -0.2 0.4
C -1.9 0.7 -0.6
O -0.7 1.4 -0.1
C 0.4 0.6 0.0
C 1.5 1.4 0.7
N 0.9 0.2 -1.3
N 1.5 -0.8 -1.6
C 1.8 -1.7 -0.5
H -1.9 -1.0 0.8
H -2.9 0.4 1.3
H -3.4 -0.7 0.0
H -1.5 0.1 -1.5
H -2.5 1.4 -1.0
H 0.2 -0.3 0.6
H 1.7 2.3 0.1
H 2.4 0.9 0.8
H 1.1 1.8 1.7
H 0.9 -2.2 -0.1
H 2.3 -1.3 0.4
H 2.4 -2.5 -0.9

Transition state (Å), 2.06 eV above it:
C -2.1 -0.4 0.6
C -1.4 0.6 -0.3
O -0.5 1.4 0.1
C 1.0 0.7 0.2
C 1.9 1.9 0.6
N 1.2 0.4 -1.1
N 0.4 -0.6 -1.5
C 0.4 -1.9 -0.7
H -1.3 -0.9 1.2
H -2.8 0.1 1.3
H -2.7 -1.2 0.1
H -0.7 -0.2 -1.3
H -2.1 1.0 -1.1
H 0.9 -0.0 0.9
H 1.9 2.6 -0.1
H 2.9 1.5 0.9
H 1.4 2.3 1.5
H -0.5 -2.5 -1.0
H 0.5 -1.8 0.4
H 1.3 -2.4 -1.1

Product (Å), at -0.32 eV:
C -2.3 0.3 0.5
C -1.4 1.4 0.9
O -0.8 1.5 2.0
C 1.4 0.3 -0.3
C 1.9 1.7 -0.2
N 0.7 -0.1 -1.3
N 0.3 -1.4 -1.4
C 0.4 -2.3 -0.3
H -2.5 -0.4 1.3
H -3.3 0.8 0.3
H -2.0 -0.2 -0.4
H -0.5 -1.4 -1.9
H -1.2 2.2 0.1
H 1.8 -0.5 0.4
H 1.5 2.3 -1.0
H 2.9 1.8 -0.2
H 1.5 2.1 0.8
H -0.2 -3.2 -0.6
H -0.1 -1.8 0.6
H 1.4 -2.6 -0.1

Bond lengths, start to saddle to product (Å; atoms in order): C2–H12 1.09, 1.43, 4.14; O3–C4 1.40, 1.69, 3.46; N7–H12 3.17, 1.20, 1.01


C=CCCC(=O)/C=C/CO → OC/C=C/C1(O)CC=CC1

Reactant (Å):
C -0.1 1.7 0.9
C 0.3 1.5 -0.4
C 0.9 0.2 -0.9
O 1.3 0.2 -2.1
C 1.1 -0.9 0.0
C -0.7 3.0 1.4
O -1.8 2.6 2.2
C 1.2 -2.3 -0.7
C -0.1 -2.8 -1.2
C -1.3 -2.2 -1.0
H 0.1 0.9 1.6
H 0.1 2.2 -1.1
H 0.4 -1.0 0.8
H 2.1 -0.8 0.5
H 0.1 3.5 2.0
H -0.9 3.6 0.5
H -2.1 3.4 2.6
H 1.6 -3.0 -0.1
H 1.9 -2.2 -1.6
H -0.1 -3.7 -1.7
H -1.4 -1.2 -0.5
H -2.2 -2.6 -1.4

Transition state (Å), 2.53 eV above it:
C -0.1 1.6 0.8
C 0.2 1.2 -0.4
C 0.9 0.0 -0.7
O 1.5 -0.2 -1.8
C 1.2 -1.1 0.3
C -0.8 2.9 1.1
O -1.9 2.6 2.1
C 1.2 -2.4 -0.6
C -0.1 -2.7 -1.1
C -1.2 -1.9 -0.9
H 0.2 1.0 1.7
H -0.1 1.8 -1.3
H 0.5 -1.1 1.1
H 2.2 -1.0 0.8
H -0.1 3.6 1.6
H -1.2 3.3 0.2
H -2.2 3.4 2.4
H 2.0 -3.1 -0.4
H 1.7 -1.2 -1.8
H -0.1 -3.5 -1.8
H -1.2 -1.1 -0.1
H -2.1 -2.0 -1.5

Product (Å), at -0.13 eV:
C -0.3 1.4 0.9
C -0.2 1.0 -0.3
C 0.4 -0.3 -0.8
O 1.2 0.0 -1.9
C 1.3 -1.1 0.2
C -0.9 2.7 1.3
O -2.0 2.5 2.1
C 1.2 -2.5 -0.2
C 0.1 -2.7 -1.0
C -0.6 -1.4 -1.1
H 0.1 0.9 1.8
H -0.5 1.6 -1.1
H 1.0 -0.9 1.3
H 2.3 -0.7 0.2
H -0.2 3.4 1.7
H -1.2 3.2 0.3
H -2.3 3.3 2.5
H 1.9 -3.3 0.1
H 1.6 -0.8 -2.3
H -0.2 -3.6 -1.3
H -1.5 -1.3 -0.5
H -1.0 -1.2 -2.2

Bond lengths, start to saddle to product (Å; atoms in order): C8–H19 1.09, 1.70, 2.69; C3–C10 3.26, 2.80, 1.55; O4–H19 2.50, 1.08, 0.96